Loss of formic acid, calculated (gas phase, no zero-point energy; products apart; closed-shell steps only; ±0.02 eV)

barrier, reaction energy in eV
- O=COC(O)(Cl)CO → O=C(Cl)CO.O=CO: 0.73, 0.13
- C[C@@H]1C[C@]1(O)OC=O → CC1CC1=O.O=CO: 1.24, 0.96
- C[C@@]1(C=O)[C@H](O)N1O → CC1=NC1O.O=CO: 2.27, -1.07
- C[C@@H]1C[C@]1(O)OC=O → CC1C=C1O.O=CO: 2.63, 1.91
- CC(CN)OCOCO → COC(C)CN.O=CO: 3.08, -0.21